Easiest reactions found, calculated (gas phase, electronic energies; relative to separate molecules; ±0.8 kcal/mol)

Reactant: C/C=C(CN)\C(F)=C(/N)CO
Product: CC/C(CN)=C(/F)C(=N)CO
Barrier: 34.0 kcal/mol
Reaction energy: -2.1 kcal/mol

* * *

Reactant: N#C/C=C/ON.O=C1CC1(O)S
Product: NO[C@H]1C=C=NC(=O)C[C@]1(O)S
Barrier: 39.6 kcal/mol
Reaction energy: -27.7 kcal/mol

Reactant: N#C/C=C/ON.O=C1CC1(O)S
Product: N#CC[C@H](ON)O[C@@]1(S)CC1=O
Barrier: 40.1 kcal/mol
Reaction energy: -21.1 kcal/mol